Calculated start, saddle point and product (gas phase, electronic energies; machine-learned potential, ±3 kJ/mol)

C=C1OCC1(OC)SCC → C#CC(CO)(OC)SCC

22
reactant, positions in Å
C 0.60 -2.22 -0.29
C 1.00 -0.97 -0.48
O 2.27 -0.45 -0.31
C 1.81 0.89 -0.66
C 0.39 0.36 -0.87
O 0.02 0.51 -2.21
C -1.03 -0.34 -2.65
S -0.92 1.03 0.19
C -0.32 0.55 1.83
C -1.26 1.12 2.88
H 1.30 -2.99 0.01
H -0.44 -2.47 -0.41
H 1.95 1.58 0.17
H 2.28 1.25 -1.57
H -1.94 -0.19 -2.06
H -0.73 -1.39 -2.58
H -1.21 -0.08 -3.68
H 0.69 0.94 1.97
H -0.28 -0.54 1.89
H -2.27 0.73 2.75
H -0.92 0.85 3.88
H -1.31 2.21 2.81

22
transition state, 364 kJ/mol above the reactant
C 0.88 -2.37 -0.76
C 0.54 -1.17 -0.52
O 2.05 -0.50 0.17
C 1.76 0.59 -0.72
C 0.26 0.28 -0.87
O -0.20 0.49 -2.15
C -1.45 -0.13 -2.45
S -0.82 1.16 0.32
C -0.23 0.53 1.91
C -1.10 1.12 3.00
H 2.04 -1.67 -0.33
H 0.43 -3.21 -1.26
H 1.97 1.54 -0.24
H 2.26 0.50 -1.68
H -2.26 0.31 -1.86
H -1.40 -1.20 -2.26
H -1.63 0.05 -3.50
H 0.81 0.82 2.04
H -0.28 -0.55 1.90
H -2.14 0.81 2.88
H -0.76 0.77 3.98
H -1.07 2.21 3.00

22
product, 43 kJ/mol relative to the reactant
C 0.32 -2.42 -0.60
C 0.30 -1.22 -0.74
O 2.52 0.31 0.24
C 1.82 0.69 -0.92
C 0.36 0.24 -0.91
O -0.15 0.67 -2.15
C -1.42 0.16 -2.51
S -0.62 1.10 0.40
C -0.26 0.16 1.91
C -1.15 0.70 3.01
H 2.58 -0.65 0.24
H 0.31 -3.47 -0.47
H 1.83 1.78 -0.96
H 2.28 0.29 -1.83
H -2.17 0.41 -1.76
H -1.39 -0.92 -2.65
H -1.67 0.64 -3.46
H 0.79 0.29 2.16
H -0.46 -0.89 1.72
H -2.21 0.59 2.75
H -0.97 0.16 3.94
H -0.96 1.76 3.19

Changing bonds at start, saddle and product (Å; atoms numbered as listed): C1-H11 1.08, 1.42, 2.99; C2-O3 1.38, 1.78, 2.87; O3-H11 2.74, 1.27, 0.96


NN=C=C(O)OCF → N[NH+]=C=C([O-])OCF ([1,4] hydrogen shift)

13
reactant, positions in Å
N 1.28 -2.07 -2.09
N 0.47 -0.95 -1.94
C 0.42 -0.40 -0.82
C 0.27 0.36 0.24
O 1.04 1.43 0.57
O -0.66 0.06 1.19
C -1.48 1.12 1.58
F -0.94 1.77 2.66
H 0.91 -2.63 -2.84
H 1.38 -2.60 -1.24
H 1.54 1.70 -0.20
H -1.59 1.84 0.77
H -2.42 0.69 1.89

13
transition state, 59 kJ/mol above the reactant
N 1.74 -1.74 -1.92
N 1.02 -0.85 -1.20
C 0.25 -1.27 -0.22
C -0.19 0.05 0.29
O 0.27 1.12 -0.21
O -1.07 0.09 1.26
C -1.46 1.37 1.72
F -0.50 1.86 2.55
H 1.87 -1.43 -2.87
H 1.36 -2.68 -1.84
H 0.89 0.56 -0.98
H -1.59 2.05 0.89
H -2.37 1.20 2.29

13
product, -45 kJ/mol relative to the reactant
N 1.81 -1.77 -1.93
N 1.10 -0.79 -1.24
C 0.21 -1.05 -0.35
C -0.21 0.30 0.21
O 0.15 1.38 -0.19
O -1.08 0.14 1.23
C -1.53 1.32 1.83
F -0.60 1.75 2.74
H 1.64 -1.65 -2.92
H 1.40 -2.65 -1.63
H 1.42 0.17 -1.44
H -1.67 2.10 1.09
H -2.44 1.06 2.36

Changing bonds at start, saddle and product (Å; atoms numbered as listed): O5-H11 0.96, 1.13, 2.16; N2-H11 3.34, 1.44, 1.02


O=CN(Cc1ccncc1)CC(F)(F)F → C=C1C=CN=CC1O/C=N/CC(F)(F)F ([3,3] sigmatropic shift)

24
reactant, positions in Å
C -1.15 -0.44 -0.26
N -0.16 -1.38 0.25
C 0.12 -2.52 -0.45
O -0.42 -2.84 -1.48
C 0.62 -1.02 1.40
C -0.50 0.78 -0.85
C 0.35 0.68 -1.94
C 0.96 1.83 -2.44
N 0.78 3.04 -1.91
C -0.04 3.13 -0.86
C -0.69 2.04 -0.30
C -0.06 -1.36 2.71
F -1.25 -0.77 2.83
F 0.70 -0.96 3.74
F -0.25 -2.68 2.83
H -1.84 -0.17 0.53
H -1.70 -0.98 -1.03
H 0.91 -3.12 0.03
H 0.83 0.05 1.40
H 1.57 -1.55 1.39
H 0.54 -0.28 -2.41
H 1.62 1.77 -3.29
H -0.17 4.12 -0.45
H -1.35 2.18 0.55

24
transition state, 297 kJ/mol above the reactant
C -1.62 0.13 -0.28
N -0.05 -1.29 0.50
C 0.99 -1.08 -0.26
O 0.90 -1.00 -1.55
C 0.22 -1.17 1.91
C -0.74 0.90 -0.99
C -0.15 0.32 -2.16
C 0.85 1.13 -2.84
N 1.40 2.18 -2.32
C 0.97 2.59 -1.07
C -0.07 2.02 -0.41
C -0.77 -1.98 2.71
F -2.03 -1.56 2.50
F -0.52 -1.86 4.02
F -0.73 -3.27 2.40
H -1.98 0.43 0.69
H -2.11 -0.72 -0.74
H 1.98 -0.91 0.18
H 0.12 -0.13 2.25
H 1.22 -1.52 2.18
H -0.76 -0.34 -2.76
H 1.19 0.82 -3.82
H 1.50 3.44 -0.66
H -0.40 2.42 0.54

24
product, 199 kJ/mol relative to the reactant
C -1.37 1.67 0.75
N -0.01 -1.32 0.81
C 1.10 -0.82 0.48
O 1.25 0.17 -0.41
C 0.04 -2.41 1.75
C -0.50 1.85 -0.25
C 0.04 0.69 -1.03
C 0.50 1.09 -2.41
N 0.78 2.28 -2.78
C 0.61 3.31 -1.84
C -0.01 3.16 -0.65
C -0.58 -3.65 1.15
F -1.84 -3.45 0.79
F -0.56 -4.65 2.04
F 0.09 -4.06 0.07
H -1.72 2.52 1.33
H -1.73 0.69 1.01
H 2.07 -1.13 0.87
H -0.55 -2.16 2.64
H 1.05 -2.68 2.07
H -0.68 -0.13 -1.08
H 0.62 0.29 -3.14
H 0.98 4.27 -2.16
H -0.18 4.01 -0.01

Changing bonds at start, saddle and product (Å; atoms numbered as listed): C1-N2 1.46, 2.25, 3.29; O4-C7 3.63, 1.79, 1.46